Addition, calculated barrier and reaction energy (gas phase, no zero-point energy; relative to separate molecules; closed-shell steps only; ±4 kJ/mol)

barrier, reaction energy in kJ/mol
C1=NC12CS2.O=NC1=C(F)N1>>O=N[C@]1([C@H]2N[C@]23CS3)N=C1F  -19  -318
C/C=C(/O)NC.C=C1CCN1O>>CNC(=O)[C@H](C)[C@]1(C)CCN1O  79  -226
C1=CCON=C1.OC1=NOC1S>>OC1=NO[C@H]1S[C@H]1CC=NOC1  203  -90
BrC1=C[C@H]2O[C@@H]12.C=C(CC)CF>>CC/C(=C\F)C[C@H]1[C@H](Br)[C@@H]2O[C@H]12  90  -186
C=CCON.NC(=O)C(N)=S>>NOCCCNC(=S)C(N)=O  269  -94
C/C(S)=C/C#N.NNC#CCl>>C[C@H](S)[C@@H](C#N)C(Cl)=C=NN  116  -157
NC1=CCC1P.N[C@H]1C(=O)[C@@H]1O>>N[C@@H]1[C@@H](O)[C@@H]1O[C@@]1(N)C=C[C@@H]1P  125  -73
C#CC=C=NC.CC[C@H]1O[C@H]1F>>C#CC/C(=N/C)[C@@]1(F)O[C@@H]1CC  268  -123
C=CSC(=C)F.N=C(Cl)CCCl>>C=C(F)SCC/N=C(\Cl)CCCl  288  -89
C[SiH]1C=NC1.NCC(=S)Cl>>C[Si@H]1C=N[C@H]1S[C@@H](Cl)CN  91  -95